Calculated relative energies of isomers, kJ/mol (gas phase, no zero-point energy; best shapes found)

| isomer | energy |
|---|---|
| BOC(CBr)OC | 0 |
| [BH3-]O/C(CBr)=[O+]\C | 105 ± 2 |
| [BH3-][O+]1CC1(Br)OC | 280 ± 2 |

| isomer | energy |
|---|---|
| O=C=C1CCNCC1 | 0 |
| CC1NCCC1=C=O | 5 ± 2 |
| C=CC(=C=O)CCN | 46 ± 2 |
| C=NCCC(=C)C=O | 48 ± 2 |
| OC1=C2CCNCC12 | 190 ± 2 |

| isomer | energy |
|---|---|
| Br[C@@]12CCC[C@@H]1S2 | 0 |
| SC1CCC=C1Br | 15 ± 2 |
| CC/C=C(/Br)C=S | 78 ± 2 |
| S=CCC/C=C/Br | 95 ± 2 |
| S[C@]1(Br)[C@@H]2CC[C@@H]21 | 151 ± 2 |

| isomer | energy |
|---|---|
| OCC1C=CCSN1 | 0 |
| COC1C=NSCC1 | 22 ± 2 |
| C=CNSCCC=O | 34 ± 2 |
| C1C[C@@H]2OC[C@@H]2NS1 | 47 ± 2 |
| C1=N\SCCCOC/1 | 67 ± 3 |
| N[C@H]1C=[O+][C@H]1CC[S-] | 288 ± 9 |

| isomer | energy |
|---|---|
| C1=CC2CCCC2=C1 | 0 |
| C#CCC1=CCCC1 | 112 ± 1 |
| C=C1CC12C=CCC2 | 135 ± 1 |
| C1=CC1C1=CCCC1 | 196 ± 1 |

| isomer | energy |
|---|---|
| C=C(S)C=C=S | 0 |
| CC(=S)C#CS | 35 ± 2 |
| C=C1S/C1=C/S | 55 ± 2 |
| C=C(S)C#CS | 59 ± 2 |
| C=C=C=C(S)S | 88 ± 2 |
| C=C([S-])C=C=[SH+] | 218 ± 9 |

| isomer | energy |
|---|---|
| C=N[C@H]1C(=N)SN[C@@]1(C)S | 0 |
| C=N[C@@H](C#N)[C@](C)(S)NS | 27 ± 3 |
| C=N[C@@H](C#N)[C@](C)(S)[NH2+][S-] | 61 ± 3 |

| isomer | energy |
|---|---|
| N#CCC1CCC=C1C(=O)O | 0 |
| C=C/C(C(=O)O)=C(\C)CC#N | 92 ± 3 |
| N#CC[C@@]12CC[C@@H]1[C@@H]2C(=O)O | 137 ± 3 |

| isomer | energy |
|---|---|
| CC1=C(CC=N)C(C)CC1 | 0 |
| C[C@@H]1CC[C@H](C)[C@]12CC=N2 | 51 ± 3 |
| C=C(C)C(CC=N)=C(C)C | 77 ± 3 |
| C[C@@]12CC[C@]1(C)[C@@H]2CC=N | 126 ± 3 |

| isomer | energy |
|---|---|
| CC(=O)C1CCC=C1F | 0 |
| O=CCC1CCC=C1F | 24 ± 3 |
| OC/C=C1\CCC=C1F | 57 ± 3 |
| FC1=CCC[C@@H]1[C@H]1CO1 | 120 ± 3 |